Loss of hydrogen sulfide, calculated (electronic energies, gas phase; closed-shell steps only; ±0.7 kcal/mol)

barrier in kcal/mol
CCN(CO)C(S)C#CO → CCN(C=C=C=O)CO.S: 31
C[C@@H](S)[Si@@H](C)N → C=C[SiH](C)N.S: 69
C[C@@H]1OC[C@@H](Br)[C@]1([SiH3])S → CC1OCC(Br)=C1[SiH3].S: 67
CCC(S)=C=C=CCl → CCC#CC#CCl.S: 72
CC(O)N(C)OCCCS → C=CCON(C)C(C)O.S: 76
CC(C)(S)O[C@@H]1C[C@]1(F)Cl → C=C(C)O[C@@H]1C[C@]1(F)Cl.S: 64